Easiest reactions found, calculated (electronic energies, gas phase; products apart)

CC(=C=NC1CON1)NF

| product | barrier (kcal/mol) | reaction energy (kcal/mol) | kind |
|---|---|---|---|
| CC(=N)/C(F)=N/C1CON1 | 12.4 ± 0.7 | -68.5 ± 0.7 | [1,3] shift of a group |
| C1=NOC1.CC(C#N)NF | 25.9 ± 0.7 | -14.4 ± 0.7 |  |
| C1=CON1.CC(C#N)NF | 40.4 ± 0.7 | -2.2 ± 0.7 |  |
| C=O.CC(=C=NC=N)NF | 41.8 ± 2.1 | -30.1 ± 0.7 | retro-[2+2] cycloaddition |